Computed reactions and their energies (electronic energies, gas phase; relative to separate molecules; products apart, ions in contact; closed-shell steps only; from a machine-learned potential, ±0.6 kcal/mol)

From C=NSN(C)C.NN=C1CNC1

| product | reaction energy (kcal/mol) | kind |
|---|---|---|
| CN(C)SNCNN=C1CNC1 | -20.3 | addition |

From CCC1=CN(N)C(=O)C1

| product | reaction energy (kcal/mol) | kind |
|---|---|---|
| CCC(=C/C=O)/C=N/N | 22.0 |  |
| CCc1cc(O)n(N)c1 | 9.8 | [1,3] hydrogen shift |
| CCC1=[C-]N([NH3+])C(=O)C1 | 71.7 | [1,3] hydrogen shift |
| CCC1C=[N+]([NH-])C(=O)C1 | 22.8 | [1,4] hydrogen shift |

From CC#CS/C(C)=C/C

| product | reaction energy (kcal/mol) | kind |
|---|---|---|
| C=CC1(C)S/C1=C\C | -10.2 |  |
| C/C=C(\C)C1=C(C)S1 | 4.5 |  |
| CC#CC.CC=C=S | 22.4 |  |
| C=C=CC.CC=C=S | 26.5 |  |
| C=C=CC.CC#CS | 38.0 |  |

From CC1(C)C[C@H]2C[C@@H]1CN2

| product | reaction energy (kcal/mol) | kind |
|---|---|---|
| CC1(C)C[C@H]2[CH-][C@@H]1C[NH2+]2 | 68.6 | hydrogen shift |
| CC(C)(C)C1CC=NC1 | 1.5 |  |
| CC1CN=CCC1(C)C | -0.6 |  |
| CC1(C)[C@@H]2CC[C@H]1NC2 | 0.4 |  |

From C=C1CP(C)CCC1C

| product | reaction energy (kcal/mol) | kind |
|---|---|---|
| C=PCCC(C)C(=C)C | 27.9 |  |
| C=C(C)C(C)C/C=P/C | 24.9 |  |
| C=C(C)C(C)C/C=P\C | 25.1 |  |
| C=CC(C)C(=C)CPC | 26.2 |  |

From CCONCSCNS

| product | reaction energy (kcal/mol) | kind |
|---|---|---|
| CCO.N=CSCNS | -23.6 | loss of ethanol |
| CCONCSC=N.S | -1.4 | loss of hydrogen sulfide |

From [O-]NCC(F)F

| product | reaction energy (kcal/mol) | kind |
|---|---|---|
| ONC[C-](F)F | 14.2 | [1,4] hydrogen shift |
| FC1CNO1.[F-] | 1.7 | loss of fluoride |
| N=CC(F)F.[OH-] | -35.7 | loss of hydroxide |
| O[N-]CC(F)F | 10.4 | [1,2] hydrogen shift |
| [NH-]OCC(F)F | 16.6 | [1,2] shift of a group |

From C=CC(=C=NC(=C)C)OCC

| product | reaction energy (kcal/mol) | kind |
|---|---|---|
| C=C(C)/N=C1\CC=C1OCC | -8.7 | ring closure (ring of 4) |